Isomers, calculated energies in kcal/mol (gas phase, no zero-point energy; best shapes found; machine-learned potential)

C[C@H]1C(=O)C[C@]1(C)Cl  0.0
CC1=C(O)CC1(C)Cl  10.1 ± 0.6
C=C(Cl)C/C(O)=C/C  10.7 ± 0.6

CC(=O)C(C=[NH2+])CCl  0.0
C/C(=C/C=[NH2+])OCCl  6.2 ± 0.6
CC(=[OH+])C(C=N)CCl  24.4 ± 0.6
C[C@]1(O)[C@@H](N)[C@H]1[CH+]Cl  66.5 ± 2.1